Lowest calculated barriers found (gas phase, no zero-point energy; products apart)

reactant: NC1=CCO1
product: C=CC(N)=O
barrier: 21.7 ± 0.4 kcal/mol
reaction energy: -39.0 ± 0.3 kcal/mol

reactant: NC1=CCO1
product: C#CN.C=O
barrier: 59.3 ± 0.3 kcal/mol
reaction energy: +28.5 ± 0.3 kcal/mol


reactant: BC1CCSN1
product: [BH3-]C1C=[NH+]SC1
barrier: 24.3 ± 0.4 kcal/mol
reaction energy: +16.8 ± 0.4 kcal/mol

reactant: BC1CCSN1
product: N=C1[BH2-][SH+]CC1
barrier: 49.5 ± 0.4 kcal/mol
reaction energy: -14.9 ± 0.4 kcal/mol

reactant: BC1CCSN1
product: BC(N)CC=S
barrier: 69.0 ± 0.4 kcal/mol
reaction energy: +6.3 ± 0.4 kcal/mol


reactant: CC(N)N(S)C(=O)F
product: CC=N.O/C(F)=N/S
barrier: 33.2 ± 0.6 kcal/mol
reaction energy: +33.7 ± 0.6 kcal/mol

reactant: CC(N)N(S)C(=O)F
product: CC(N)N([S-])C#[O+].F
barrier: 41.2 ± 0.6 kcal/mol
reaction energy: +39.5 ± 0.6 kcal/mol

reactant: CC(N)N(S)C(=O)F
product: CC1NC(=O)N1S.F
barrier: 41.5 ± 0.6 kcal/mol
reaction energy: +15.8 ± 0.6 kcal/mol

reactant: CC(N)N(S)C(=O)F
product: CC=N.O=C(F)NS
barrier: 41.7 ± 0.6 kcal/mol
reaction energy: +17.3 ± 0.6 kcal/mol

reactant: CC(N)N(S)C(=O)F
product: CC(N)O/C(F)=N/S
barrier: 42.8 ± 0.6 kcal/mol
reaction energy: +16.4 ± 0.6 kcal/mol

reactant: CC(N)N(S)C(=O)F
product: C=CN.O/C(F)=N/S
barrier: 42.9 ± 0.6 kcal/mol
reaction energy: +36.7 ± 0.6 kcal/mol

reactant: CC(N)N(S)C(=O)F
product: C.N=CN(S)C(=O)F
barrier: 90.7 ± 2.1 kcal/mol
reaction energy: +19.3 ± 0.6 kcal/mol